Addition, calculated barrier and reaction energy (gas phase, electronic energies; relative to separate molecules; closed-shell steps only)

barrier, reaction energy in eV
- BSCCC=C.NC1NN2ON12 → BSCCCCN1C(N)N2ON12: 2.64 ± 0.04, -0.75 ± 0.04
- C#CC(=C)C=O.SC1=CCSS1 → C#C/C(=C\[O-])CC1CSSC1=[SH+]: 0.88 ± 0.09, +0.66 ± 0.09
- CC(O)P1NN1C.CP1CC=CC1 → C[C@@H](O)P1N(C)N1[C@@H]1CCP(C)C1: 2.16 ± 0.04, -0.90 ± 0.04
- C/C=N/C(F)=S.N=C/C=C(\S)Cl → CC/N=C(\F)SN/C=C/C(=S)Cl: 1.53 ± 0.04, -0.55 ± 0.04
- C=C(CN)NP.CC1C=C(Cl)O1 → C[C@@H]1C[C@@](Cl)(C/C(CN)=N\P)O1: 1.62 ± 0.04, -1.46 ± 0.04
- N=C=CPN.O=C1C(=O)N1P → N=C=CPNC1(O)C(=O)N1P: 1.46 ± 0.04, -0.45 ± 0.03
- C=CSC(O)O.N=C1C=C(O)O1 → N=C1OC(=O)C1CCSC(O)O: 0.90 ± 0.04, -2.49 ± 0.04
- C/C=C/C(N)P.CCC1NC1=O → C=C[C@@H]([C@@H](N)P)[C@@]1(O)N[C@@H]1CC: 1.53 ± 0.04, -0.80 ± 0.04
- CN(C)C=S.ClC1CPN1 → CN(C)CSP1CC(Cl)N1: 1.19 ± 0.03, -0.89 ± 0.03
- CC(C)=C=C=O.[SiH3]CC=S → CC(C)(C=C=O)S/C=C/[SiH3]: 0.80 ± 0.03, -1.39 ± 0.03
- C=C(N)C1=NC1.C[C@@H]1O[C@]1(F)S → C[C@@H]1O[C@]1(F)SC/C(N)=C1/CN1: 0.88 ± 0.04, -0.62 ± 0.04
- BrC1CCCS1.C=C=CC(C)=S → C=C(/C=C(/C)S)C1(Br)CCCS1: 1.89 ± 0.04, -1.43 ± 0.04
- CN1CC(=O)O1.O=C=C(F)CS → CN1C=C(O/C(O)=C(/F)CS)O1: 1.55 ± 0.04, +0.56 ± 0.04
- CC1N=C1CBr.FC(=S)/N=C\Cl → F/C(S)=N/[C@@H](Cl)C[C@@H]1N=C1CBr: 1.88 ± 0.04, -0.90 ± 0.04
- CC1N=C1CBr.FC(=S)/N=C\Cl → C[C@@H]1N=C1[C@@H](Br)[C@H](Cl)/N=C(/F)S: 1.86 ± 0.04, -0.85 ± 0.04